Computed reactions, easiest found (gas phase, electronic energies; reactants and products apart; closed-shell steps only)

product, reaction energy, barrier (kcal/mol)

Reactions of C=C(N=O)C(C)(CN)NO
CC1(CN)/C(=N\[O-])C[NH+]1O	22.2 ± 0.7	40.7 ± 0.7  (ring closure (ring of 4))

---

Reactions of C=C=C(O)CN.CSOC=C=O
C=C=C(CN)OC(=O)COSC	-41.7 ± 0.8	33.9 ± 0.8  (addition)

---

Reactions of CS/C=C/O[Si](C)(C)C
CSC=C=O.C[SiH](C)C	47.5 ± 0.6	68.8 ± 0.6
C#CSC.C[Si](C)(C)O	29.1 ± 0.6	76.4 ± 0.6
[CH2-]/[S+]=C/CO[Si](C)(C)C	37.6 ± 0.6	81.4 ± 2.1  ([1,4] hydrogen shift)
C.C=[Si](C)O/C=C/SC	54.8 ± 0.6	93.0 ± 0.6  (loss of methane)

---

Reactions of C[C@@]1(Cl)CN[C@]1(C)N
CC(=N)C(C)(Cl)CN	-10.3 ± 0.6	47.5 ± 0.6
CC(=N)NCC(C)Cl	-18.4 ± 0.6	85.2 ± 0.6

---

Reactions of CC1=NSC2NCN2O1
C1=NCN1.CC(=O)N=S	4.9 ± 2.1	25.6 ± 2.1  (retro-[4+2] cycloaddition)
C=NO/C(C)=N\SC=N	-14.3 ± 0.7	40.6 ± 0.7
C[C@]12NS[C@H]3N(CN31)O2	5.2 ± 0.7	73.0 ± 0.7

---

Reactions of NC(=O)B1NO1
NC(=O)NB=O	-82.0 ± 0.4	24.8 ± 2.0
NC(=O)/N=B/O	-63.3 ± 0.4	43.9 ± 0.4
N=C(O)B1NO1	9.1 ± 0.4	44.7 ± 0.4  ([1,3] hydrogen shift)
O=C1N[B-]12[NH2+]O2	16.3 ± 0.4	57.4 ± 0.4

---

Reactions of C=CC=[N+]=[SiH-].O=C/C=C/CO
C=CC(=[N+]=[SiH-])O/C=C\CCO	-17.2 ± 0.8	46.9 ± 0.8  (addition)

---

Reactions of C=CCCS(=O)(=O)Cl
C=CCC=S(=O)=O.Cl	36.8 ± 0.6	56.9 ± 0.6  (loss of hydrogen chloride)
C=CCC=S(=O)(O)Cl	44.0 ± 0.6	67.9 ± 0.6  ([1,3] hydrogen shift)
C=CCOS(=C)(=O)Cl	54.5 ± 0.6	72.6 ± 0.6  ([3,3] sigmatropic shift)
C=C.C=CS(=O)(=O)Cl	30.1 ± 0.6	76.3 ± 2.1  (loss of ethylene)
C[C@H]1C[C@@H]1S(=O)(=O)Cl	3.0 ± 0.6	76.7 ± 0.6
CC1CC=S(=O)(Cl)O1	34.1 ± 0.6	79.6 ± 0.6
C=C1CCS1(=O)(O)Cl	52.2 ± 0.7	83.9 ± 0.6